Computed reactions, easiest found (electronic energies, gas phase; products apart; machine-learned potential)

From CN1O[C@H]2OC[C@H]21
- C/N=C/COC=O: barrier 33.4 ± 2.1 kcal/mol   ΔE -70.3 ± 0.5 kcal/mol
- C=CN(C)OC=O: barrier 43.1 ± 0.5 kcal/mol   ΔE -33.5 ± 0.5 kcal/mol
- C=O.CN1C=CO1: barrier 57.7 ± 0.5 kcal/mol   ΔE 17.6 ± 0.5 kcal/mol